Calculated reactions, lowest barriers found (gas phase, no zero-point energy; products apart; closed-shell steps only; ±0.9 kcal/mol)

C=CCC(N)(C#N)C(C)(C)C
1. C=CCN=C=C(N)C(C)(C)C; ΔE 32.5 kcal/mol, activation energy 50.8 kcal/mol  ([3,3] sigmatropic shift)
2. C=C(C)C.C=CCC(N)=C=N; ΔE 51.5 kcal/mol, activation energy 72.1 kcal/mol
3. C=C=C.CC(C)(C)[C-]([NH3+])C#N; ΔE 83.8 kcal/mol, activation energy 87.9 kcal/mol
4. C=CCC1(N)[C]NCC1(C)C; ΔE 37.6 kcal/mol, activation energy 97.9 kcal/mol
5. C=C(C)C.C=CCC(N)C#N; ΔE 23.9 kcal/mol, activation energy 99.5 kcal/mol
6. C=CCC(=N)C#N.CC(C)C; ΔE 20.3 kcal/mol, activation energy 104.0 kcal/mol

C#CCCC(N)(C#N)c1ccncc1
1. N#C[C@@]1(N)CCC2=C[C@@H]3C=N[C@H]2C=C31; ΔE 60.7 kcal/mol, activation energy 87.3 kcal/mol

CC(N)(C#N)Cc1ccncc1
1. C/C(C#N)=C\c1ccncc1.N; ΔE 15.4 kcal/mol, activation energy 70.7 kcal/mol  (loss of ammonia)
2. CC(=N)C#N.Cc1ccncc1; ΔE 19.6 kcal/mol, activation energy 102.7 kcal/mol

C=CC(N)(C#N)Cc1ccc(C(F)(F)F)cc1
1. C=C1C=CC(C(F)(F)F)=CC1.C=CC(=N)C#N; ΔE 48.3 kcal/mol, activation energy 61.9 kcal/mol
2. C=C1[C@@H]2C=C(CC=C2C(F)(F)F)C[C@]1(N)C#N; ΔE 66.9 kcal/mol, activation energy 105.3 kcal/mol
3. C=C[C@@]1(C#N)CC2=CC=C(C(F)(F)F)C[C@H]2N1; ΔE 19.8 kcal/mol, activation energy 110.9 kcal/mol

N#Cc1ccc(C(N)(C#N)CCCO)cc1
1. C=O.CCC(N)(C#N)c1ccc(C#N)cc1; ΔE 17.9 kcal/mol, activation energy 97.3 kcal/mol  (loss of formaldehyde)
2. CCCO.N#CC(=N)c1ccc(C#N)cc1; ΔE 18.9 kcal/mol, activation energy 107.0 kcal/mol

N#CC(N)(CCO)Cc1ccccc1
1. C=C1C=CC=CC1.N#CC(=N)CCO; ΔE 52.9 kcal/mol, activation energy 67.7 kcal/mol
2. C=O.CC(N)(C#N)Cc1ccccc1; ΔE 19.2 kcal/mol, activation energy 84.8 kcal/mol  (loss of formaldehyde)